Computed activation energies (electronic energies, gas phase; closed-shell steps only; ±0.6 kcal/mol)

reaction, barrier (kcal/mol)
CCNC(C)CO >> C=C.CC(N)CO  72.7
CCNC(C)CO >> C=C(C)NCC.O  76.4
CCNC(C)CO >> C=O.CCNCC  100.3
CCNC(C)CO >> CC1CCCN1.O  107.2
C=NC(N)(CO)OC >> C/N=C(/N)CO.C=O  43.1
C=NC(N)(CO)OC >> C/N=C(\N)OC.C=O  48.3
C=NC(N)(CO)OC >> C/N=C(/N)OC.C=O  50.1
C=NC(N)(CO)OC >> C=NC(=N)CO.CO  52.6
C=NC(N)(CO)OC >> COC1(N)COCN1  58.2